Computed reactant, transition state and product (electronic energies, gas phase; ±0.03 eV)

COC([O-])(CSC)CC1CC1 → COC(=O)CC1CC1.[CH2-]SC (dissociation)

Reactant (Å):
C -0.057 -1.108 -0.593
C 0.036 -0.058 0.555
O 1.254 0.264 0.852
O -0.606 -0.711 1.759
C -1.943 -1.104 1.668
C -0.843 1.183 0.161
C 0.418 -0.588 -1.925
C 1.228 -1.485 -2.830
C 1.876 -0.321 -2.122
S -1.386 2.260 1.508
C 0.128 2.460 2.469
H -1.071 -1.505 -0.716
H 0.590 -1.925 -0.267
H -2.603 -0.303 1.312
H -2.091 -1.981 1.023
H -2.274 -1.374 2.675
H -0.238 1.758 -0.540
H -1.777 0.909 -0.343
H -0.259 0.088 -2.434
H 1.079 -1.412 -3.899
H 1.442 -2.481 -2.468
H 2.492 -0.507 -1.256
H 2.163 0.532 -2.720
H 0.876 3.014 1.906
H -0.154 3.017 3.363
H 0.531 1.481 2.710

Transition state (Å), 1.05 eV above it:
C 0.331 -1.114 -0.466
C 0.630 -0.255 0.749
O 1.610 0.450 0.821
O 0.037 -0.636 1.925
C -1.264 -1.199 1.882
C -1.456 1.276 -0.112
C 0.774 -0.471 -1.746
C 1.192 -1.340 -2.902
C 2.213 -0.527 -2.144
S -2.241 2.356 1.080
C -0.943 2.511 2.337
H -0.726 -1.357 -0.517
H 0.888 -2.052 -0.318
H -1.915 -0.556 1.287
H -1.250 -2.215 1.480
H -1.607 -1.231 2.913
H -1.052 1.885 -0.931
H -2.245 0.630 -0.522
H 0.242 0.439 -1.981
H 0.928 -1.026 -3.902
H 1.189 -2.411 -2.749
H 2.884 -1.046 -1.476
H 2.638 0.340 -2.628
H -0.043 2.932 1.890
H -1.311 3.184 3.115
H -0.691 1.544 2.765

Product (Å), at 0.81 eV:
C 0.763 -0.294 -0.308
C 1.315 0.198 1.003
O 2.164 1.050 1.107
O 0.817 -0.353 2.129
C -0.234 -1.325 2.020
C -2.639 -0.106 -0.282
C 1.421 0.366 -1.482
C 1.389 -0.328 -2.810
C 2.687 -0.201 -2.050
S -3.544 1.148 0.592
C -2.353 1.717 1.840
H -0.336 -0.135 -0.314
H 0.898 -1.380 -0.360
H -1.027 -0.996 1.340
H 0.176 -2.285 1.696
H -0.629 -1.428 3.026
H -2.563 0.181 -1.336
H -3.175 -1.057 -0.206
H 1.338 1.443 -1.499
H 1.260 0.271 -3.700
H 0.917 -1.298 -2.847
H 3.084 -1.089 -1.580
H 3.432 0.485 -2.424
H -1.431 2.047 1.361
H -2.799 2.556 2.382
H -2.118 0.922 2.548

Changing bonds at start, saddle and product (Å; atoms numbered as listed): C2–C6 1.57, 2.73, 4.17